Easiest reactions found, calculated (electronic energies, gas phase; relative to separate molecules; products in contact)

reaction, reaction energy, barrier (kcal/mol)
N[C@H]1[C@@H]2C=C(N=O)[C@]12Br>>N[C@@H]1ON=C2C=C[C@]21Br,-29.3 ± 0.6,6.6 ± 0.6
N[C@H]1[C@@H]2C=C(N=O)[C@]12Br>>N[C@H]1C=CC2=NO[C@@]21Br,-29.3 ± 0.6,18.9 ± 0.7
N[C@H]1[C@@H]2C=C(N=O)[C@]12Br>>N/C=C1/CC(N=O)=C1Br,-26.4 ± 2.1,54.6 ± 2.1
N[C@H]1[C@@H]2C=C(N=O)[C@]12Br>>N[C@]12[C@@H]3[C@H]1/C(=N/O)[C@@]32Br,+6.8 ± 0.6,70.5 ± 2.2
C=C1[C@H]2C=N[C@]1(C)C2>>C=C1C(C)=N[C@H]2C[C@@H]12,-22.7 ± 0.6,34.1 ± 0.6
C=C1[C@H]2C=N[C@]1(C)C2>>C=C1N2C=CCC12C,+1.1 ± 0.6,43.3 ± 2.1
C#C/C(C)=C/Cl.C/N=N/CS>>C=C=C(C)C(Cl)SC/N=N/C,-19.2 ± 0.8,35.5 ± 0.8
C#C/C(C)=C/Cl.C/N=N/CS>>C#CC(C)(CCl)N(C)/N=C/S,-16.4 ± 0.8,36.5 ± 0.8
C#C/C(C)=C/Cl.C/N=N/CS>>C#C[C@H](C)[C@@H](Cl)N(CS)N=C,-18.7 ± 0.8,40.1 ± 0.8
C#C/C(C)=C/Cl.C/N=N/CS>>C#CC(=C)C(Cl)N(CS)NC,-10.6 ± 0.8,40.1 ± 0.8
C=C(N)N1OO1.FC1CN1S>>C/C(N)=N/O[O-].FC1C[N+]1=S,-27.5 ± 2.1,32.8 ± 2.1
C=C(N)N1OO1.FC1CN1S>>N/C(CSN1CC1F)=N\OO,-71.4 ± 0.8,35.4 ± 0.8